[R]C=CC#N with hydroxylamine (addition): calculated barriers against R (gas phase, electronic energies; relative to separate molecules; closed-shell steps only; lowest routes found; machine-learned potential)

R = 4-pyridyl: N#C/C=C\c1ccncc1.NO → N=C=CC(NO)c1ccncc1

barrier, kcal/mol
CS(=O)(=O)/C=C\C#N.NO → CS(=O)(=O)C(C=C=N)NO: 36.9 ± 0.8
N#C/C=C\CN.NO → N=C=CC(CN)NO: 40.7 ± 0.6
N#C/C=C\c1ccc(C(F)(F)F)cc1.NO → N=C=CC(NO)c1ccc(C(F)(F)F)cc1: 44.9 ± 1.1
N#C/C=C\O.NO → N=C=CC(O)NO: 47.7 ± 0.5
N#C/C=C\CF.NO → N=C=CC(CF)NO: 48.5 ± 0.6
N#C/C=C\c1ccncc1.NO → N=C=CC(NO)c1ccncc1: 49.0 ± 0.9
CC(C)/C=C\C#N.NO → CC(C)C(C=C=N)NO: 50.8 ± 0.7